Isomers, calculated energies in kcal/mol (gas phase, electronic energies; best shapes found; from a machine-learned potential, ±0.5 kcal/mol)

isomer,energy
C[C@H]1O[SiH2][C@](F)(Br)C1=O,0
C=C(O[SiH3])/C(O)=C(/F)Br,31
CC(=O)C(=O)C(F)([SiH3])Br,32
C=C(O)C(=O)C(F)([SiH3])Br,37
CC(=O)[C@]1(O)[SiH2][C@@]1(F)Br,55
CC(=O)C(=[OH+])C(F)([SiH2-])Br,66

isomer,energy
CC(C=N)C[SiH3],0
C/C=C(\[SiH3])CN,5
C=CC([SiH3])CN,8
C[C@H]1[C@H](N)[C@@H]1[SiH3],9
CC1[CH-][NH2+][SiH2]C1,31
C[C-]1[C@H]([NH3+])[C@@H]1[SiH3],80

isomer,energy
C[BH-](C)[S+](C)C(=O)CC(N)=O,0
C[BH-](C)[S+](C)C(=O)/C=C(\N)O,7
C[BH-](C)[S+](C)C(=O)CC(=N)O,13

isomer,energy
CC1=C(F)C(C)OCN1,0
C/N=C(C)\C(F)=C(/C)O,8
C=N/C(C)=C(/F)C(C)O,10
CC/N=C(C)\C(F)=C\O,11

isomer,energy
C=C(C)C(BO)C(C)=O,0
C=C1OC[C@H](C)[C@@H]1BO,3
C#C[C@@H](BO)[C@@H](C)CO,28

isomer,energy
C/C=C/C=C=CF,0
FC=C=CC1CC1,11
CC/C=C/C#CF,15

isomer,energy
C#CCC(C)(C)C=O,0
C#CCOCC(=C)C,24
CC1(C)C=C=COC1,25

isomer,energy
C=NC(/C=C\C=N)CC,0
C=N[C@H](CC)[C@@H]1C=C1N,31
CC/C=N/CC1(N)C=C1,32
C=NC(/C=C/[C]N)CC,33

isomer,energy
C=N/C(C)=C\C=O,0
C/C=N/CC=C=O,3
CC1=NCC1C=O,5
CC1=NC/C1=C/O,12
C=C=NC/C=C/O,19
C[C@]12N=C[C@H]1CO2,25

isomer,energy
F/C=C1/CN1,0
C=C=CNF,33
C#CCNF,34